Easiest reactions found, calculated (electronic energies, gas phase; relative to separate molecules; products in contact; closed-shell steps only; machine-learned potential, ±0.7 kcal/mol)

Reactant: C=C([O-])c1ccc(F)cc1
Product: CC(=O)c1[c-]cc(F)cc1
Reaction energy: +21.2 kcal/mol
Barrier: 41.7 kcal/mol

Reactant: C=C([O-])c1ccc(F)cc1
Product: [O-]C1=C2C=CC(F)=CC2C1
Reaction energy: +27.4 kcal/mol
Barrier: 45.8 kcal/mol

Reactant: C=C([O-])c1ccc(F)cc1
Product: C#C[O-].Fc1ccccc1
Reaction energy: +24.2 kcal/mol
Barrier: 59.1 kcal/mol

Reactant: C=C([O-])c1ccc(F)cc1
Product: [O-]C1=C2C=CC(F)(C=C2)C1
Reaction energy: +59.1 kcal/mol
Barrier: 86.6 kcal/mol

Reactant: C=C([O-])c1ccc(F)cc1
Product: C=C([O-])C1=CC=C=C=C1.F
Reaction energy: +65.7 kcal/mol
Barrier: 97.6 kcal/mol

Reactant: C=C([O-])c1ccc(F)cc1
Product: [O-]/C=C\c1ccc(F)cc1
Reaction energy: -6.7 kcal/mol
Barrier: 102.8 kcal/mol

Reactant: C=C([O-])c1ccc(F)cc1
Product: O=C1CC2C=C1[CH-]C=C2F
Reaction energy: +84.8 kcal/mol
Barrier: 111.0 kcal/mol

* * *

Reactant: C1=CCC=C1.CC(C)(C)CN
Product: CC(C)(CN)CC1C=CCC1
Reaction energy: -15.8 kcal/mol
Barrier: 60.4 kcal/mol

Reactant: C1=CCC=C1.CC(C)(C)CN
Product: CC(C)(C)[C@H](N)[C@H]1C=CCC1
Reaction energy: -17.6 kcal/mol
Barrier: 90.4 kcal/mol